Computed reactions, easiest found (electronic energies, gas phase; reactants and products apart; closed-shell steps only; machine-learned potential)

Reactions of CC(=O)C(C)C

| product | reaction energy (kcal/mol) | barrier (kcal/mol) |
|---|---|---|
| C=C(O)C(C)C | 11.1 ± 0.2 | 68.2 ± 0.3 |
| CC(C)=C(C)O | 10.8 ± 0.2 | 72.1 ± 0.2 |
| CC1OC1(C)C | 21.3 ± 0.2 | 78.9 ± 2.0 |
| C=CC.CC=O | 30.4 ± 0.3 | 84.6 ± 0.3 |
| C=CC.C[C]O | 81.3 ± 0.2 | 86.1 ± 0.2 |
| C.CC(C)=C=O | 26.8 ± 0.2 | 89.4 ± 0.2 |
| C=C=O.CCC | 28.5 ± 0.2 | 92.2 ± 0.2 |
| C.C=CC.[C-]#[O+] | 27.9 ± 0.3 | 94.1 ± 0.2 |
| C/C=C(\C)OC | 22.7 ± 0.2 | 96.7 ± 0.2 |

Reactions of F[C@@]1(Cl)C=C[C@@H](Cl)C1

| product | reaction energy (kcal/mol) | barrier (kcal/mol) |
|---|---|---|
| Cl.FC1=CC=C(Cl)C1 | 19.0 ± 0.6 | 43.7 ± 0.6 |

Reactions of C/C(=N/O)C(=C=O)ON

| product | reaction energy (kcal/mol) | barrier (kcal/mol) |
|---|---|---|
| Cc1noc(O)c1ON | -23.0 ± 0.6 | 38.0 ± 0.6 |
| C/C(N=O)=C(/C=O)ON | 8.0 ± 0.6 | 38.5 ± 0.6 |

Reactions of C=C(N=O)C(C)C

| product | reaction energy (kcal/mol) | barrier (kcal/mol) |
|---|---|---|
| CC(C)C1=NOC1 | -1.6 ± 0.5 | 36.9 ± 0.5 |
| CC(C)C12CN1O2 | 21.3 ± 0.5 | 63.2 ± 0.5 |

Reactions of C=P(C)(C)C.CC(=O)C1CC1

| product | reaction energy (kcal/mol) | barrier (kcal/mol) |
|---|---|---|
| C=C(OP(C)(C)(C)C)C1CC1 | -11.7 ± 0.8 | 11.5 ± 0.8 |
| CC1=CCCCP(C)(C)(C)O1 | -33.0 ± 0.8 | 54.5 ± 0.9 |

Reactions of C=C1CC1OC(=O)CF

| product | reaction energy (kcal/mol) | barrier (kcal/mol) |
|---|---|---|
| C=C(C=O)CC(=O)CF | -25.7 ± 0.6 | 48.2 ± 0.6 |
| C=CC(=C)OC(=O)CF | -20.8 ± 0.6 | 54.3 ± 0.6 |
| C=C1C=C1.O=C(O)CF | 30.4 ± 0.6 | 54.6 ± 0.7 |
| O=C(CF)OCC1=CC1 | 12.7 ± 0.6 | 54.9 ± 0.6 |
| O[C@@]1(CF)CC2=C[C@H]2O1 | 27.4 ± 0.6 | 67.9 ± 0.6 |
| C=C1CC1O/C(O)=C\F | 28.9 ± 0.6 | 74.8 ± 0.6 |

Reactions of CC#CC/C=C/O

| product | reaction energy (kcal/mol) | barrier (kcal/mol) |
|---|---|---|
| C/C=C1\CC1C=O | -4.6 ± 0.3 | 54.0 ± 0.3 |
| CC#CCCC=O | -9.2 ± 0.3 | 62.0 ± 0.3 |
| C=C=C1CC1CO | 20.2 ± 0.3 | 66.7 ± 0.3 |
| CC1=CC=CC1O | -27.2 ± 0.3 | 69.6 ± 0.3 |

Reactions of CC(=O)CC#N.c1c[nH]cn1

| product | reaction energy (kcal/mol) | barrier (kcal/mol) |
|---|---|---|
| C[C@@](O)(CC#N)[C@H]1C=NC=N1 | 0.7 ± 0.8 | 38.5 ± 0.8 |
| C/C(O)=C\C#N.C1=NCN=C1 | 20.8 ± 0.8 | 39.7 ± 0.8 |
| CC(=O)C=C=NC1CN=CN1 | 17.9 ± 0.8 | 43.2 ± 0.8 |
| CC(=O)C/C=N/C1C=NC=N1 | 16.2 ± 0.8 | 67.6 ± 0.8 |